Calculated reactions (gas phase, electronic energies; relative to separate molecules; products in contact; machine-learned potential, ±2 kJ/mol)

c1coc(S([CH3:1])=[O:2])c1>>c1coc([S+]([CH2-:1])[OH:2])c1
broken C1–H3; formed O2–H3
activation energy 214 kJ/mol, ΔE = 120 kJ/mol

O=S([c:2]1cc[cH:1]o1)[CH3:3]>>O=S1[C:2]2(C=C[CH2:1]O2)[CH2:3]1
broken C3–H4; formed C1–H4, C2–C3
activation energy 313 kJ/mol, ΔE = 57 kJ/mol

C[S:3]([c:2]1occ[cH:1]1)=[O:4]>>C[S:3][CH:2]1OC=C[C:1]1=[O:4]
broken C1–H5, S3–O4; formed C1–O4, C2–H5
activation energy 338 kJ/mol, ΔE = -82 kJ/mol

CS(=O)c1c[cH:1][cH:2][o:3]1>>CS(=O)C(C=[C:1]=[CH2:2])=[O:3]
broken C1–H4, C2–O3; formed C2–H4
activation energy 356 kJ/mol, ΔE = 99 kJ/mol

C[S:4](c1o[cH:3][cH:1][cH:2]1)=[O:5]>>C[S:4]C1=[CH:2][CH:3]([CH:1]=[O:5])O1
broken C1–C2, S4–O5; formed C1–O5, C2–C3
activation energy 452 kJ/mol, ΔE = 60 kJ/mol

---

C[C:1](OCc1ccncc1)=[O:2].C[N:3]=[N+]=[N-:4]>>C[C:1]1(OCc2ccncc2)[O:2][N:4]=N[N:3]1C
formed C1–N3, O2–N4
activation energy 140 kJ/mol, ΔE = 58 kJ/mol

CC(=O)[O:1][CH2:2]c1ccncc1.CN=[N+]=[N-:3]>>CC(=O)[O-:1].CN=[N+]=[N:3][CH2:2]c1ccncc1
broken O1–C2; formed C2–N3
activation energy 324 kJ/mol, ΔE = 173 kJ/mol